Calculated reactions, lowest barriers found (electronic energies, gas phase; relative to separate molecules; closed-shell steps only)

product, barrier, reaction energy (kcal/mol)

# C=C1C=CC=N1.CC(=N)C=C=O
CC(=N)[C@H]1C(=O)C[C@]12C=CC=N2	35.6 ± 2.2	-17.6 ± 0.8
CC(=N)[C@H]1CC2=N[C@H](C=C2)C1=O	37.9 ± 0.9	+8.2 ± 0.8
CC(=N)[C@H]1CC2=N[C@@H](C=C2)C1=O	39.5 ± 1.0	+7.5 ± 0.8


# CC(C)CCCC#CC(=O)Cl
CC(C)CC1CC1=C=C(O)Cl	81.8 ± 0.8	+34.1 ± 0.8